Partners for CC#CC[Si](C)(C)Cl: lowest computed barriers found (gas phase, electronic energies; reactants and products apart; closed-shell steps only)

barrier and reaction energy in kJ/mol
methylborane → CB/C(C)=C/C[Si](C)(C)Cl   -8 ± 3   -197 ± 3
dimethylborane → CB(C)/C(C)=C/C[Si](C)(C)Cl   17 ± 3   -189 ± 3
ozone → CC1=C(C[Si](C)(C)Cl)OOO1   31 ± 4   -269 ± 3
cyclopentadiene → CC1=C(C[Si](C)(C)Cl)[C@H]2C=C[C@@H]1C2   100 ± 4   -131 ± 4
hydrogen bromide → C/C=C(/Br)C[Si](C)(C)Cl   132 ± 3   -120 ± 3
acetic acid → CC(=O)O/C(C)=C/C[Si](C)(C)Cl   146 ± 4   -102 ± 4
vinyl alcohol → CC(=C=C[Si](C)(C)Cl)C(C)O   148 ± 3   -103 ± 3
formic acid → CC(=C=C[Si](C)(C)Cl)C(O)O   149 ± 3   -5 ± 3
hydrogen chloride → C/C=C(/Cl)C[Si](C)(C)Cl   156 ± 3   -115 ± 3
furan → C=C=C(C[Si](C)(C)Cl)C1CC=CO1   163 ± 4   -12 ± 4
hydroxylamine → CC#CC.C[Si](C)(Cl)NO   232 ± 3   -41 ± 3
ammonia → C/C=C(\N)C[Si](C)(C)Cl   362 ± 9   -123 ± 3
dimethylamine → C.[CH2-][Si](Cl)(CC#CC)[NH+](C)C   382 ± 3   134 ± 3